Calculated barriers (electronic energies, gas phase; closed-shell steps only; ±0.5 kcal/mol)

CC(=O)[C@@H]1C=C[C@@H](C(C)(C)C)C=C1
* C=C(C)C.CC(=O)C1C=CC=CC1, barrier 60.1 kcal/mol